Calculated reaction energies (gas phase, no zero-point energy; products apart, ions in contact; closed-shell steps only)

# C=CN(C#CO)SCOCC
- C=CN=C=CO.CCOC=S: ΔE = -71 ± 3 kJ/mol
- C/C=N/C#CO.CCOC=S: ΔE = -37 ± 3 kJ/mol
- C=C[N+](=C=C[O-])SCOCC: ΔE = -7 ± 3 kJ/mol  ([1,2] hydrogen shift)
- C=CN(C#C[O-])[SH+]COCC: ΔE = 142 ± 3 kJ/mol  ([1,5] hydrogen shift)


# C=C(N)CC(Cl)OC
- C=C(N)/C=C/OC.Cl: ΔE = 79 ± 2 kJ/mol  (loss of hydrogen chloride)
- COC(Cl)CC(C)=N: ΔE = -16 ± 2 kJ/mol  ([1,3] hydrogen shift)
- [CH-]=C([NH3+])CC(Cl)OC: ΔE = 280 ± 2 kJ/mol  ([1,3] hydrogen shift)
- C[C@@]1(N)CO[C@@H](Cl)C1: ΔE = -62 ± 2 kJ/mol
- COC[C@@]1(N)C[C@H]1Cl: ΔE = 70 ± 2 kJ/mol


# CC(C)=CC(=S)CF
- C=C(C)/C=C(\S)CF: ΔE = 13 ± 2 kJ/mol  ([1,5] hydrogen shift)
- CC1(C)C=C(CF)S1: ΔE = 14 ± 2 kJ/mol  (ring closure (ring of 4))
- CC(C)=C/C(S)=C\F: ΔE = 12 ± 2 kJ/mol  ([1,3] hydrogen shift)
- CC1C=C(CF)SC1: ΔE = -53 ± 2 kJ/mol
- CC(C)/C=C1/SC1F: ΔE = 49 ± 2 kJ/mol


# COC(C)(Cl)SC(C)=O
- CC(=O)Cl.COC(C)=S: ΔE = 21 ± 3 kJ/mol
- C=C(OC)SC(C)=O.Cl: ΔE = 77 ± 3 kJ/mol  (loss of hydrogen chloride)
- C=C(Cl)OC.CC(O)=S: ΔE = 107 ± 3 kJ/mol
- CC(=S)Cl.COC(C)=O: ΔE = 22 ± 3 kJ/mol
- COC(C)(Cl)OC(C)=S: ΔE = 50 ± 3 kJ/mol  ([1,3] shift of a group)
- C=C(Cl)OC.CC(=O)S: ΔE = 100 ± 3 kJ/mol
- CC(=O)SC(C)=O.CCl: ΔE = -2 ± 3 kJ/mol  (loss of chloromethane)
- C=C(O)SC(C)(Cl)OC: ΔE = 78 ± 3 kJ/mol  ([1,3] hydrogen shift)


# [SiH3]C12CCN(CNC1)C2
- CC1([SiH3])CCN(C=N)C1: ΔE = -21 ± 3 kJ/mol
- CCC1([SiH3])CN=CNC1: ΔE = -19 ± 3 kJ/mol
- C=NCC1([SiH3])CCNC1: ΔE = 52 ± 3 kJ/mol
- C=NCN1CCC([SiH3])C1: ΔE = 64 ± 3 kJ/mol


# C/N=C/C1(N=N)BCO1
- CN/C=C1\BCO1.N#N: ΔE = -260 ± 3 kJ/mol  (loss of nitrogen)


# C[C@@]12C=CC[C@]1(OCl)CO2
- CC1=[O+]CC(=O)CC=C1.[Cl-]: ΔE = -60 ± 3 kJ/mol  (loss of chloride)
- CC1(Cl)C=CCC(=O)CO1: ΔE = -236 ± 3 kJ/mol
- C=O.CC1=C(OCl)CC=C1: ΔE = 52 ± 3 kJ/mol  (retro-[2+2] cycloaddition)
- CC1=CC=CC1(CO)OCl: ΔE = -27 ± 3 kJ/mol
- C=C[C@H](Cl)[C@@]1(C)OCC1=O: ΔE = -140 ± 3 kJ/mol


# COC1(C2=NOO2)CN1
- COC1(C(=O)N=O)CN1: ΔE = -199 ± 9 kJ/mol  (ring opening)
- COC1=C(N=O)ONC1: ΔE = -107 ± 3 kJ/mol
- C1N=C1C1=NOO1.CO: ΔE = 118 ± 3 kJ/mol  (loss of methanol)